Computed reactions, easiest found (electronic energies, gas phase; reactants and products apart)

CC1(S)COCCO1

| product | barrier (kcal/mol) | reaction energy (kcal/mol) |
|---|---|---|
| CC(=S)COCCO | 42 ± 1 | 12 ± 1 |
| CC1(CO)OCCS1 | 71 ± 1 | -7 ± 1 |
| CC(=O)COCCS | 77 ± 1 | 2 ± 1 |
| C/C(S)=C/OCCO | 82 ± 2 | 12 ± 1 |
| C=COC(C)(S)CO | 87 ± 1 | 14 ± 1 |
| SCC1COCCO1 | 90 ± 1 | 4 ± 1 |
| C.S=C1COCCO1 | 94 ± 2 | 15 ± 1 |

---

O=C(C#CCl)C1(Cl)CO1

| product | barrier (kcal/mol) | reaction energy (kcal/mol) |
|---|---|---|
| O=C(C#CCl)C(=O)CCl | 44 ± 1 | -22 ± 1 |
| C=C(Cl)OC(Cl)=C=C=O | 52 ± 1 | -19 ± 1 |
| O=C1C2=C(Cl)OCC12Cl | 55 ± 2 | 0 ± 1 |

---

C#CC1(C)CN1.CC#CC1C=C1

| product | barrier (kcal/mol) | reaction energy (kcal/mol) |
|---|---|---|
| C=C(C(C)=C=C1C=C1)C1(C)CN1 | 40 ± 1 | -35 ± 1 |

---

CN(CF)/C(N=N)=C(/[SiH3])CO

| product | barrier (kcal/mol) | reaction energy (kcal/mol) |
|---|---|---|
| CN(CF)C(=[N+]=[N-])C([SiH3])CO | 38 ± 2 | 1 ± 1 |
| CN1/C(=C(/[SiH3])CO)[N-][NH2+]C1F | 52 ± 1 | 11 ± 1 |
| CN(CF)C1=NN[SiH2]C1CO | 64 ± 1 | -45 ± 1 |